Isomers, calculated energies in kcal/mol (gas phase, electronic energies; best shapes found; ±0.6 kcal/mol)

CS(=O)(=O)C1CCOC1=O < CS(=O)(=O)C1=C(O)OCC1 < CS(=O)(=O)C(=C=O)CCO < CS(=O)(O)=C1CCOC1=O < C=S(=O)(O)C1CCOC1=O < C=COC(=O)C=S(C)(=O)O < CS1(=O)=CCCOC(=O)O1
0, 15, 30, 38, 45, 57, 59

---

CCC1CCC(C)(C)C1=N < CCCCCC(C)(C)C#N < CCC(=C=N)CCC(C)C
0, 1, 28

---

C=CC1=NOC1 < OCC1=CC=N1 < C1=C2CON2C1
0, 11, 49

---

C=N/C(=C\C)CF < C=N/C(=C/C)CF < C=C/C(CF)=N/C < C/N=C1/[C@H](C)[C@H]1F
0, 2, 3, 23

---

C/N=C1\CSC1(O)P < C/N=C(\CO)C(P)=S < CN(O)C1(C)SC1=P ≈ C=C(C(=P)S)N(C)O < C=C(C(P)=S)N(C)O
0, 3, 36, 36, 37

---

CC(=O)N1CCCC1C < C=N[C@]1(C)OCC[C@H]1C < C/N=C(/C)C(C)CC=O < C=CCCO/C(C)=N/C < C=NC(=C)C(C)CCO ≈ C=N/C(C)=C(\C)CCO
0, 28, 32, 39, 44, 44